Isomers by computed energy, eV (gas phase, no zero-point energy; best shapes found; machine-learned potential, ±0.03 eV)

| isomer | energy |
|---|---|
| C=C(C)C(=S)N[SiH2]N | 0.00 |
| CC1(N)C[SiH2]NC1=S | 0.26 |
| C[SiH2]NC(=S)C(C)=N | 0.47 |
| CC1(N)C[SiH2]N=C1S | 0.89 |
| C[C@]12C[SiH2]N[C@@]1(S)N2 | 1.63 |
| C[C@]1(N)C[SiH]=[NH+][C@@H]1[S-] | 2.91 |

| isomer | energy |
|---|---|
| CC(P)c1nc[nH]c1Br | 0.00 |
| C[C@@H]1P[C@]12N=CN[C@@H]2Br | 0.41 |
| C[C@H](P)C1=NC=N[C@@H]1Br | 0.56 |
| C[C@H](P)[C@@H]1N=CN=C1Br | 0.64 |
| C[C@@H]1P[C@]12NC=N[C@@H]2Br | 0.64 |
| CC(P)c1cn(Br)cn1 | 1.05 |